Calculated reactions (gas phase, no zero-point energy; relative to separate molecules; closed-shell steps only)

CC/C(=N\C)[C:1]#C[C:2](=S)[CH2:3][OH:4]>>CC/C(=N\C)[CH:1]=C=[C:2]=S.[CH2:3]=[O:4]
broken C2-C3, O4-H5; formed C1-H5
barrier 48.3 ± 0.8 kcal/mol

C/N=[C:3](/C#[C:4]C(=S)CO)[CH2:2][CH3:1]>>CN=[C:3]=C=[CH:4]C(=S)CO.[CH2:1]=[CH2:2]
broken C1-H5, C2-C3; formed C4-H5
barrier 59.3 ± 0.8 kcal/mol

OCC(=S)C#C/C(=N/[CH3:3])[CH2:2][CH3:1]>>OCC(=S)C#CC(N=[CH2:3])=[CH2:2].[CH4:1]
broken C1-C2, C3-H4; formed C1-H4
barrier 81.3 ± 0.8 kcal/mol

CC/C(C#C[C:1](=S)[CH2:2][OH:3])=N\C>>CC/C(C#C[CH:1]=S)=N\C.[CH2:2]=[O:3]
broken C1-C2, O3-H4; formed C1-H4
barrier 96.1 ± 2.1 kcal/mol


BC(N=[C:2]=O)=[O:1].S=CC(Br)[C:3]1=[N:4]ON1>>BC1=N[C:2](=O)[N:4]2ON[C@@:3]2([C@H](Br)C=S)[O:1]1
formed O1-C3, C2-N4
barrier 22.9 ± 1.0 kcal/mol

B[C:1](N=C=O)=[O:2].Br[CH:4](C=[S:3])C1=NON1>>B[CH:1](N=C=O)[O:2][S:3]/C=[C:4](/Br)C1=NON1
broken C4-H5; formed C1-H5, O2-S3
barrier 37.1 ± 1.0 kcal/mol


CSS[C:1]1(N)[O:2][CH2:3][O:4]1>>CSS[C:1](N)=[O:4].[O:2]=[CH2:3]
broken C1-O2, C3-O4
barrier 23.3 ± 0.6 kcal/mol


Br[CH:5]=[C:4]=[N:3][OH:2].Nn1on([CH3:1])[nH]n1F>>Nn1on([CH2:1][C:4]2=[N:3][CH:5]2Br)[nH]n1F.[OH2:2]
broken C1-H6, O2-N3; formed C1-C4, H6-O2, N3-C5
barrier 68.2 ± 0.9 kcal/mol


C[CH2:1][CH:2](Br)[CH2:3]N=[C:4](C)C>>C/[CH:1]=[CH:2]\Br.C[CH:4](C)N=[CH2:3]
broken C1-H5, C2-C3; formed C4-H5
barrier 65.4 ± 0.6 kcal/mol

CC[CH:1](Br)[CH2:2]N=C(C)[CH3:3]>>CC(N=[CH2:2])=[CH2:3].CC[CH2:1]Br
broken C1-C2, C3-H4; formed C1-H4
barrier 80.7 ± 0.6 kcal/mol

C[CH2:1]C(Br)C[N:2]=[C:3](C)C>>C[C@@H:1]1[C@H](Br)C[NH:2][C:3]1(C)C
broken C1-H4; formed C1-C3, N2-H4
barrier 97.7 ± 0.6 kcal/mol


CC[CH:1]1C[S:2][S:3]1>>CC[CH:1]1C[S:2]1=[S:3]
broken C1-S3; formed C1-S2
barrier 41.4 ± 2.0 kcal/mol